Lowest calculated barriers found (electronic energies, gas phase; reactants and products apart; closed-shell steps only; machine-learned potential)

From C=COC(Br)/C=C/[N+](=O)[O-]

| product | reaction energy (kcal/mol) | barrier (kcal/mol) |
|---|---|---|
| O=CCC(/C=C\Br)[N+](=O)[O-] | -14.5 ± 0.7 | 39.5 ± 0.7 |
| C=CO[C@@H](Br)[C@@H]1C=[N+]([O-])O1 | 19.1 ± 0.7 | 49.9 ± 0.7 |
| C=CO[C@@H](Br)[C@H]1C=[N+]([O-])O1 | 19.8 ± 0.7 | 50.0 ± 0.7 |
| C=COC(Br)/C=C/ON=O | -0.1 ± 0.7 | 60.7 ± 0.7 |
| C=COC(Br)C=C=[N+]([O-])O | 40.0 ± 0.7 | 63.6 ± 0.7 |
| C=CO/C(Br)=C\C=[N+](\[O-])O | 8.6 ± 0.7 | 78.3 ± 0.7 |


From COC1SCOCN1C

| product | reaction energy (kcal/mol) | barrier (kcal/mol) |
|---|---|---|
| COCN(C)COC=S | 7.8 ± 0.6 | 57.6 ± 0.6 |
| C.CN1COCSC1=O | -16.1 ± 0.6 | 100.3 ± 0.6 |
| COC1(S)COCN1C | 3.3 ± 0.6 | 105.4 ± 2.1 |


From CC/C=N/OC(=O)CN

| product | reaction energy (kcal/mol) | barrier (kcal/mol) |
|---|---|---|
| CCC#N.NCC(=O)O | -35.6 ± 0.6 | 35.3 ± 0.6 |


From B1NCC2OC=C12

| product | reaction energy (kcal/mol) | barrier (kcal/mol) |
|---|---|---|
| O=CC1=CCNB1 | -39.9 ± 0.5 | 15.5 ± 0.5 |
| B1NCC2=[O+][CH-]C12 | 32.9 ± 0.5 | 62.4 ± 0.5 |
| C#CC1CNBO1 | -33.0 ± 0.5 | 62.8 ± 0.5 |


From CC(=C/Cl)/C(=C/N)CN

| product | reaction energy (kcal/mol) | barrier (kcal/mol) |
|---|---|---|
| CC1=C(CN)[C@@H](N)[C@H]1Cl | 5.7 ± 0.6 | 38.4 ± 0.6 |
| C=N.CC(=C=CN)CCl | 38.6 ± 0.6 | 64.5 ± 0.6 |
| C/C(=C/Cl)C(C=N)CN | 3.0 ± 0.6 | 68.4 ± 0.6 |
| C/C(=C/Cl)C1(CN)CN1 | 16.7 ± 0.6 | 84.8 ± 0.6 |


From COC1(F)CCC(O)=NO1

| product | reaction energy (kcal/mol) | barrier (kcal/mol) |
|---|---|---|
| COC1(F)CCC(=O)NO1 | -3.8 ± 0.7 | 39.6 ± 0.7 |
| CO/N=C(/O)CCC(=O)F | -2.7 ± 0.7 | 68.7 ± 0.7 |
| CF.O=C1CCC(O)=NO1 | 8.0 ± 0.7 | 75.9 ± 0.8 |
| CO/C(F)=C/C/C(O)=N\O | 22.6 ± 0.7 | 79.6 ± 0.7 |
| CCC(F)(OC)ON=C=O | 19.0 ± 0.7 | 96.7 ± 0.7 |


From C=COC/C=C\C(C)C

| product | reaction energy (kcal/mol) | barrier (kcal/mol) |
|---|---|---|
| C=CC(CC=O)C(C)C | -16.1 ± 0.4 | 32.0 ± 0.4 |


From C=C(Br)C(=O)S.C=C/N=C(\C)N

| product | reaction energy (kcal/mol) | barrier (kcal/mol) |
|---|---|---|
| C=C/N=C(\C)NCC(Br)C(=O)S | -23.0 ± 0.8 | 47.9 ± 0.8 |
| C=C(Br)C(=O)SC/C=N/C(C)N | -11.7 ± 0.8 | 58.7 ± 0.9 |


From C=COC(C#N)C=C

| product | reaction energy (kcal/mol) | barrier (kcal/mol) |
|---|---|---|
| N#C/C=C/CCC=O | -25.4 ± 0.6 | 27.3 ± 0.6 |
| C=CC=C=NCC=O | 6.6 ± 0.6 | 37.2 ± 0.6 |
| C/C=C\C#N.C=C=O | -5.5 ± 0.6 | 47.3 ± 0.6 |
| C/C=C/C#N.C=C=O | -5.0 ± 0.6 | 47.4 ± 0.6 |
| C=CC1N=C1CC=O | 15.0 ± 0.6 | 53.7 ± 0.7 |
| C=C=CC#N.CC=O | 11.4 ± 0.6 | 54.6 ± 0.6 |
| N#CC1=CCCCO1 | -28.1 ± 0.6 | 63.3 ± 0.6 |
| N#C[C@@H]1O[C@@H]2CC[C@H]12 | 3.1 ± 0.6 | 80.8 ± 0.6 |
| C#C.C=COC=C=N | 67.7 ± 0.6 | 85.9 ± 0.6 |


From CC(C)(CN)C1CP1

| product | reaction energy (kcal/mol) | barrier (kcal/mol) |
|---|---|---|
| CC(C)(/C=C/P)CN | 3.1 ± 0.6 | 55.3 ± 2.1 |
| C=C(P)C(C)(C)CN | 5.8 ± 0.6 | 57.2 ± 2.1 |
| CC(C)(CN)CC=P | 2.4 ± 0.6 | 62.4 ± 0.6 |


From C#CN=C=C=O.C=C1COC1=C

| product | reaction energy (kcal/mol) | barrier (kcal/mol) |
|---|---|---|
| C#C/N=C1/CC2(OCC2=C)C1=O | -49.7 ± 0.8 | 0.4 ± 0.8 |
| C1=CCC2=C(COC#CN=1)CO2 | -20.8 ± 0.9 | 10.7 ± 0.8 |
| C=C1CO[C@@]12C[C@H]2C#[N+]C#C[O-] | -37.1 ± 0.8 | 11.0 ± 0.8 |


From CCC1CCP1C=O

| product | reaction energy (kcal/mol) | barrier (kcal/mol) |
|---|---|---|
| C/C=C/CC/P=C/O | 10.7 ± 0.6 | 49.7 ± 0.6 |
| CC/C=C/C/P=C\O | 8.9 ± 0.6 | 52.6 ± 0.6 |
| CC/C=C\C/P=C\O | 10.0 ± 0.6 | 57.0 ± 0.6 |
| CC[C@@H]1CCP2O[C@@H]12 | -17.0 ± 0.6 | 57.5 ± 2.1 |
| C=C.CC/C=P\C=O | 34.3 ± 0.6 | 62.3 ± 2.1 |
| O[C@@H]1CC[C@@H]2CCP21 | -7.7 ± 0.6 | 79.9 ± 0.6 |